Computed reactant, transition state and product (gas phase, electronic energies; ±0.5 kcal/mol)

C=CC(F)OC#N → O=C=NC/C=C/F ([3,3] sigmatropic shift)

Start (Å)
C 0.82 -1.20 -0.84
C 0.93 0.04 -0.37
C 0.27 0.45 0.89
O -0.79 1.41 0.63
C -1.84 0.88 0.09
N -2.78 0.41 -0.39
F 1.11 1.13 1.70
H 1.28 -1.49 -1.77
H 0.25 -1.95 -0.31
H 1.49 0.82 -0.88
H -0.17 -0.39 1.44

Saddle point (Å), 20.1 kcal/mol above the start
C 0.21 -0.96 -0.84
C 0.97 0.04 -0.28
C 0.74 0.35 1.05
O -1.09 1.17 0.93
C -1.60 0.62 -0.04
N -1.87 -0.01 -1.01
F 1.38 1.35 1.61
H 0.25 -1.15 -1.90
H -0.27 -1.70 -0.23
H 1.51 0.75 -0.89
H 0.35 -0.36 1.77

Product (Å), -21.8 kcal/mol from the start
C -0.24 -0.68 -0.69
C 0.91 0.13 -0.19
C 1.47 -0.13 0.98
O -2.62 1.73 0.42
C -1.99 0.93 -0.15
N -1.45 0.11 -0.85
F 2.50 0.59 1.45
H -0.01 -1.10 -1.66
H -0.44 -1.51 -0.01
H 1.28 0.95 -0.80
H 1.16 -0.91 1.66

Bond lengths, start to saddle to product (Å; atoms in order): C3–O4 1.45, 2.01, 4.52; C1–N6 3.97, 2.29, 1.45